Calculated relative energies of isomers, kJ/mol (gas phase, electronic energies; best shapes found; from a machine-learned potential)

isomer,energy
C/C(CN)=N\N=C\CF,0
NCC1=NN(CCF)C1,72 ± 3
C=C(CN)/N=N\CCF,82 ± 3
NCC1CN1/N=C/CF,96 ± 3

isomer,energy
C/C=C1\CC12CC=NS2,0
C=C1C[C@@]12SN=C[C@@H]2C,9 ± 9
CC1C2=C(C2)C/C1=N\S,157 ± 9
C[C@@H]1C2=C(C2)C[C@@H]1N=S,249 ± 9

isomer,energy
C1=CN2[SiH2]CCC2C1,0
C1=C\CCC[SiH2]\N=C/1,48 ± 2
C1=C\CC[SiH2]/N=C\C/1,54 ± 2
C1=N[SiH2]CC[C@@H]2C[C@H]12,74 ± 2
C1=N\[SiH2]CC/C=C/C/1,79 ± 2
C1=C/C[SiH2]/N=C/CC/1,105 ± 2
[SiH3]CCC1C=CC=N1,108 ± 2
C1=C[NH+]2[SiH2]C[CH-]C2C1,336 ± 2

isomer,energy
C[Si](C)(O)O,0
CC[SiH](O)O,64 ± 1
C[SiH](O)CO,236 ± 1